Calculated reactions, lowest barriers found (gas phase, electronic energies; products apart; machine-learned potential)

reaction, barrier, reaction energy (eV)
CC1=C(C=O)C1C#N >> C=C1/C(=C\O)C1C#N  1.84 ± 0.02  0.30 ± 0.02
CC1=C(C=O)C1C#N >> C=C=C(C=O)C=C=N  2.08 ± 0.02  0.25 ± 0.02
CC1=C(C=O)C1C#N >> CC1=C(C#N)C/1=C\O  2.56 ± 0.03  0.75 ± 0.03
CC(N=[N+]=[N-])C(F)(F)F >> CC(=N)C(F)(F)F.N#N  1.75 ± 0.09  -2.23 ± 0.03
CC(N=[N+]=[N-])C(F)(F)F >> C=CC(F)(F)F.[N-]=[N+]=N  2.13 ± 0.03  0.91 ± 0.03
CC(N=[N+]=[N-])C(F)(F)F >> C/C(=N/N=N)C(F)(F)F  2.87 ± 0.03  0.80 ± 0.03
CC(N=[N+]=[N-])C(F)(F)F >> CC(N=[N+]=[N-])=C(F)F.F  3.48 ± 0.03  1.36 ± 0.03
CC(CCO)N=[N+]=[N-] >> C/C=N/CCO.N#N  1.75 ± 0.09  -2.05 ± 0.02
CC(CCO)N=[N+]=[N-] >> CC(=N)CCO.N#N  1.85 ± 0.09  -2.44 ± 0.02
CC(CCO)N=[N+]=[N-] >> C/N=C\CCO.N#N  1.93 ± 0.09  -1.74 ± 0.02
CC(CCO)N=[N+]=[N-] >> C=CCCO.[N-]=[N+]=N  2.00 ± 0.02  0.94 ± 0.02
CC(CCO)N=[N+]=[N-] >> C/C=C\CO.[N-]=[N+]=N  2.02 ± 0.02  0.97 ± 0.02
CC(CCO)N=[N+]=[N-] >> C/C(CCO)=N\N=N  2.66 ± 0.02  0.44 ± 0.03
CC(CCO)N=[N+]=[N-] >> C/C(CCO)=N/N=N  2.70 ± 0.02  0.41 ± 0.02
CC(N=[N+]=[N-])c1ccc(C(F)(F)F)cc1 >> C/C=C1\C=CC(C(F)(F)F)=CC1N=[N+]=[N-]  1.74 ± 0.05  1.29 ± 0.05
CC(N=[N+]=[N-])c1ccc(C(F)(F)F)cc1 >> C/N=C/c1ccc(C(F)(F)F)cc1.N#N  1.74 ± 0.10  -2.09 ± 0.05
CC(N=[N+]=[N-])c1ccc(C(F)(F)F)cc1 >> C/C=C1/C=CC(C(F)(F)F)=CC1N=[N+]=[N-]  1.79 ± 0.05  1.31 ± 0.05
CC(N=[N+]=[N-])c1ccc(C(F)(F)F)cc1 >> C=Cc1ccc(C(F)(F)F)cc1.[N-]=[N+]=N  1.85 ± 0.05  0.80 ± 0.05
CC(N=[N+]=[N-])c1ccc(C(F)(F)F)cc1 >> C/C(=N/N=N)c1ccc(C(F)(F)F)cc1  2.64 ± 0.05  0.46 ± 0.05
CC(N=[N+]=[N-])c1ccc(C(F)(F)F)cc1 >> C/C=N\N=N/c1ccc(C(F)(F)F)cc1  2.74 ± 0.10  0.82 ± 0.05
[N-]=[N+]=NCCCN >> N#N.N=CCCN  1.81 ± 0.09  -2.31 ± 0.02
[N-]=[N+]=NCCCN >> C1C[N-][NH2+]C1.N#N  1.87 ± 0.02  0.04 ± 0.02
[N-]=[N+]=NCCCN >> C=CCN.[N-]=[N+]=N  1.95 ± 0.02  0.83 ± 0.02
[N-]=[N+]=NCCCN >> NC1CCN=NN1  2.52 ± 0.02  -0.21 ± 0.02
[N-]=[N+]=NCCCN >> N=N/N=C\CCN  2.70 ± 0.02  0.54 ± 0.02
[N-]=[N+]=NCCCN >> [N-]=[N+]1NCCCN1  3.03 ± 0.02  1.52 ± 0.02
CN(C)CCN=[N+]=[N-] >> CN(C)CC=N.N#N  1.82 ± 0.09  -2.21 ± 0.02
CN(C)CCN=[N+]=[N-] >> C[N+]1(C)CC[N-]1.N#N  1.92 ± 0.02  0.53 ± 0.02
CN(C)CCN=[N+]=[N-] >> C=NCN(C)C.N#N  1.93 ± 0.09  -1.96 ± 0.02
CN(C)CCN=[N+]=[N-] >> CN(C)C/C=N/N=N  2.56 ± 0.02  0.47 ± 0.02